Calculated reactions and barriers (gas phase, no zero-point energy; products apart; closed-shell steps only; machine-learned potential, ±0.7 kcal/mol)

C=N[N:1](C)[CH:2](C)[CH2:3]COC → C=N[NH:1]C.COC/[CH:3]=[CH:2]\C (fragmentation): broken N1-C2, C3-H4; formed N1-H4; Ea = 79.1 kcal/mol; ΔE 22.2 kcal/mol